Computed reactions, easiest found (gas phase, no zero-point energy; relative to separate molecules; products apart, ions in contact; closed-shell steps only; from a machine-learned potential)

Reactions of CP(F)C(N)S.NC1=CCSN1

| product | reaction energy (eV) | barrier (eV) | kind |
|---|---|---|---|
| CP(F)[C@H](N)S[C@H]1CSN[C@@H]1N | -0.78 ± 0.04 | 2.84 ± 0.04 | addition |

Reactions of O=N/C(=C\O)CCl

| product | reaction energy (eV) | barrier (eV) | kind |
|---|---|---|---|
| O=C/C(CCl)=N\O | -0.52 ± 0.02 | 0.06 ± 0.02 | [1,5] hydrogen shift |

Reactions of N=C[C@H]1C[C@H]1CN

| product | reaction energy (eV) | barrier (eV) | kind |
|---|---|---|---|
| N/C=C\C/C=C/N | -0.33 ± 0.02 | 1.52 ± 0.02 |  |
| N[C@H]1NC[C@@H]2C[C@@H]21 | -0.45 ± 0.02 | 2.01 ± 0.02 |  |
| N=C=CCCCN | 0.09 ± 0.02 | 2.73 ± 0.09 |  |
| N=CC1C[C-]1C[NH3+] | 2.99 ± 0.02 | 3.06 ± 0.02 | [1,3] hydrogen shift |
| N/C=C1\CC1CN | 0.55 ± 0.02 | 3.11 ± 0.02 | [1,3] hydrogen shift |
| C=C(C=N)CCN | -0.36 ± 0.02 | 3.23 ± 0.09 |  |
| C[C@H](C=N)[C@@H]1CN1 | 0.18 ± 0.02 | 4.60 ± 0.09 |  |
| C=N.N=CC1CC1 | 0.98 ± 0.02 | 4.60 ± 0.02 |  |

Reactions of CCC(O)(Cl)N(C)C

| product | reaction energy (eV) | barrier (eV) | kind |
|---|---|---|---|
| CCC(=O)N(C)C.Cl | -0.12 ± 0.02 | 0.16 ± 0.02 | loss of hydrogen chloride |
| CCC(=O)Cl.CNC | 0.45 ± 0.02 | 1.64 ± 0.02 | loss of dimethylamine |
| C/C=C(\Cl)N(C)C.O | 0.91 ± 0.03 | 2.69 ± 0.03 | loss of water |
| C/C=C(/O)[NH+](C)C.[Cl-] | 0.94 ± 0.02 | 3.31 ± 0.02 | loss of chloride |
| CC.CN(C)C(=O)Cl | 0.01 ± 0.02 | 3.67 ± 0.03 | loss of ethane |